Calculated reactions, lowest barriers found (gas phase, no zero-point energy; reactants and products apart; machine-learned potential, ±3 kJ/mol)

reaction, reaction energy, barrier (kJ/mol)
C#CCOC=N.C=C/C=N/C>>C=CC(N=C)C(=C)COC=N,-139,142
C/C(=C\O)CCC(C)(C)Cl>>C=C(C)CC/C(C)=C/O.Cl,88,208
C/C(=C\O)CCC(C)(C)Cl>>CC(C)=CC/C(C)=C/O.Cl,81,208
C/C(=C\O)CCC(C)(C)Cl>>CC(C=O)CCC(C)(C)Cl,-31,289